Lowest calculated barriers found (electronic energies, gas phase; relative to separate molecules; products apart, ions in contact; closed-shell steps only; machine-learned potential)

reaction, barrier, reaction energy (eV)
C=CC1(C)NCN([SiH2]O)N1C >> C=NN(CN/C(C)=C/C)[SiH2]O  2.13 ± 0.04  0.05 ± 0.03
C=CC1(C)NCN([SiH2]O)N1C >> C=CC(C)(N=C)N(C)N[SiH2]O  2.99 ± 0.03  0.51 ± 0.03
C=CC1(C)NCN([SiH2]O)N1C >> C.C=CC1=NCN([SiH2]O)N1C  3.70 ± 0.03  0.19 ± 0.03
CCC(C=O)O/C=C(/[SiH3])OC >> C/C=C\C=O.COC([SiH3])C=O  2.06 ± 0.03  0.39 ± 0.03
C=NCC1(CCOC)CO1 >> C=NCC(C=O)CCOC  2.59 ± 0.09  -0.76 ± 0.03
C=NCC1(CCOC)CO1 >> C=N/C=C(\CO)CCOC  2.63 ± 0.03  -0.50 ± 0.03
C=NCC1(CCOC)CO1 >> C=N/C=C(/CO)CCOC  2.73 ± 0.03  -0.48 ± 0.03
C=NCC1(CCOC)CO1 >> C=NC/C(=C\COC)CO  2.77 ± 0.03  -0.23 ± 0.03
C=NCC1(CCOC)CO1 >> [CH]NCC1(CCOC)CO1  3.66 ± 0.03  1.56 ± 0.03
C/C=C(/C=S)C(C)CO >> C/C=C(/C=S)CC.C=O  2.17 ± 0.03  0.73 ± 0.03
C/C=C(/C=S)C(C)CO >> C[C@@H]1CO[C@@H](C)[C@H]1C=S  2.55 ± 0.03  -0.29 ± 0.03
C/C=C(/C=S)C(C)CO >> C[C@@H]1CO[C@H](C)[C@@H]1C=S  2.64 ± 0.03  -0.26 ± 0.03
C[C@@H](O)C[C@](C)(N)[C@@]12O[C@@H]1S2 >> C[C@@H](O)C[C@](C)(N)C(=O)C=S  0.10 ± 0.03  -2.07 ± 0.03
C[C@@H](O)C[C@](C)(N)[C@@]12O[C@@H]1S2 >> C[C@@H](O)C[C@](C)(N)C(=S)C=O  0.11 ± 0.03  -2.11 ± 0.03
CO/N=C(/C)Br >> CC#N.COBr  2.69 ± 0.09  0.30 ± 0.02
CO/N=C(/C)Br >> C=C(Br)NOC  3.06 ± 0.02  0.73 ± 0.02
CCC(=N)N=N.NB1CC=C1Cl >> CCC1=NN[C@@H]2CB(N)[C@]2(Cl)N1  0.64 ± 0.04  -1.98 ± 0.04
CCC(=N)N=N.NB1CC=C1Cl >> CC[C@@](N)(N=N)[C@]1(Cl)C=CB1N  1.27 ± 0.04  -1.02 ± 0.04
CCC(=N)N=N.NB1CC=C1Cl >> CCC(=N)/N=N\C1(Cl)CCB1N  1.56 ± 0.04  -0.80 ± 0.04
CC(C)C(C)(N)C1CC1 >> C=CCC(C)(N)C(C)C  3.13 ± 0.09  -0.24 ± 0.03
CC(C)C(C)(N)C1CC1 >> C=C(C)C(C)(N)C(C)C  3.14 ± 0.09  -0.24 ± 0.03
CC(C)C(C)(N)C1CC1 >> C.CC(C)C(=N)C1CC1  3.56 ± 0.09  0.45 ± 0.03
CC(C)C(C)(N)C1CC1 >> CC(=N)C1CC1.CCC  4.10 ± 0.03  0.58 ± 0.03
CC(C)C(C)(N)C1CC1 >> C1CC1.C=C(N)C(C)C  4.27 ± 0.03  0.89 ± 0.03
CC(C)C(C)(N)C1CC1 >> C1CC1.CC(=N)C(C)C  4.32 ± 0.03  0.71 ± 0.03
CC(C)C(C)(N)C1CC1 >> C1CC1.CC(C)=C(C)N  4.38 ± 0.03  0.86 ± 0.03
CC(=O)OC/C=C(/[O-])F >> C=CC(=O)F.CC(=O)[O-]  0.10 ± 0.03  -0.15 ± 0.03
NO[C@@H](N)[Si@@H](Cl)C#CO >> N=C[SiH](Cl)C#CO.NO  2.36 ± 0.03  0.80 ± 0.03
NO[C@@H](N)[Si@@H](Cl)C#CO >> N=CON.OC=C=[SiH]Cl  2.41 ± 0.03  1.36 ± 0.03
NO[C@@H](N)[Si@@H](Cl)C#CO >> N/C=[Si](/Cl)C#CO.NO  2.60 ± 0.03  1.75 ± 0.03
NO[C@@H](N)[Si@@H](Cl)C#CO >> NO[C@@H](N)[Si@@H](Cl)C=C=O  2.69 ± 0.03  -1.36 ± 0.03
CC(=O)C1CP1.N=CC(N)S >> C[C@@](O)(N[C@H](S)C=N)[C@@H]1CP1  1.58 ± 0.03  -0.19 ± 0.03
N=C=C=C=NO >> N=C=C1N=C1O  1.79 ± 0.09  -0.57 ± 0.02
N=C=C=C=NO >> ON=C=C1C=N1  2.60 ± 0.02  1.15 ± 0.02
N=C=C=C=NO >> N=C=C=CN=O  3.02 ± 0.09  0.40 ± 0.09